Calculated reaction energies (gas phase, no zero-point energy; products apart; closed-shell steps only)

reactant: O=[C:1]([CH:2]=O)[CH:3](F)F
product: O=[CH:2][CH:3](F)F.[O+]#[C-:1]
bonds: broken C1–C2, C1–C3; formed C2–C3
reaction energy: -3.0 ± 0.5 kcal/mol

reactant: O=[CH:1][C:2](C(F)F)=[O:3]
product: FC(F)[C:2][OH:3].[O+]#[C-:1]
bonds: broken C1–C2, C1–H4; formed O3–H4
reaction energy: 48.4 ± 0.5 kcal/mol

reactant: O=C[C:1](=[O:2])[CH:3](F)[F:4]
product: O=C[C@@:1]1([F:4])[O:2][C@H:3]1F
bonds: broken C3–F4; formed C1–F4, O2–C3
reaction energy: 15.8 ± 0.5 kcal/mol

reactant: F[CH:5]([C:2](=[O:1])[CH:3]=[O:4])[F:6]
product: F[C@@H:5]1[C@:2]2([F:6])[O:1][C@@H:3]2[O:4]1
bonds: broken C5–F6; formed O1–C3, C2–F6, O4–C5
reaction energy: 39.2 ± 0.5 kcal/mol

reactant: O=CC(=[O:1])[CH:2](F)F
product: O=CC([OH:1])=[C:2](F)F
bonds: broken C2–H3; formed O1–H3
reaction energy: 2.2 ± 0.5 kcal/mol

reactant: COCC(=O)C(=O)[CH:1]1[CH2:2][CH2:3]1
product: COCC(=O)C(=O)[CH2:1][CH:2]=[CH2:3]
bonds: broken C1–C3, C2–H4; formed C1–H4
reaction energy: -1.6 ± 0.4 kcal/mol

reactant: CO[CH2:2]C(C(=O)C1CC1)=[O:1]
product: CO/[CH:2]=C(\C(=O)C1CC1)[OH:1]
bonds: broken C2–H3; formed O1–H3
reaction energy: 7.2 ± 0.4 kcal/mol

reactant: COCC(=O)C(=[O:1])[CH:2]1CC1
product: COCC(=O)C([OH:1])=[C:2]1CC1
bonds: broken C2–H3; formed O1–H3
reaction energy: 20.2 ± 0.4 kcal/mol

reactant: O=C(C(=O)[CH2:1][O:2][CH3:3])C1CC1
product: O=C(C(=O)[CH:1]=[O:2])C1CC1.[CH4:3]
bonds: broken C1–H4, O2–C3; formed C3–H4
reaction energy: 6.2 ± 0.4 kcal/mol

reactant: COCC(=[O:1])[C:2](=O)[CH:3]1C[CH2:4]1
product: C1[CH:3]=[CH:4]1.COCC([OH:1])=[C:2]=O
bonds: broken C2–C3, C4–H5; formed O1–H5
reaction energy: 77.0 ± 0.4 kcal/mol

reactant: COC(=O)[C:1](=O)[P:2](C)[CH3:3]
product: COC(=O)[C:1](=O)[CH2:3][PH:2]C
bonds: broken C1–P2, C3–H4; formed C1–C3, P2–H4
reaction energy: 2.8 ± 0.6 kcal/mol

reactant: COC(=O)[C:1](=O)[P:2](C)[CH3:3]
product: COC(=O)[CH:1]=O.C[P:2]=[CH2:3]
bonds: broken C1–P2, C3–H4; formed C1–H4
reaction energy: 34.5 ± 0.6 kcal/mol

reactant: CP(C)C(=O)[C:1](=O)[O:2][CH3:3]
product: CP(C)C(=O)[CH:1]=O.[O:2]=[CH2:3]
bonds: broken C1–O2, C3–H4; formed C1–H4
reaction energy: 33.4 ± 0.6 kcal/mol

reactant: COC(=O)C(P(C)[CH3:2])=[O:1]
product: COC(=O)C(=P(C)=[CH2:2])[OH:1]
bonds: broken C2–H3; formed O1–H3
reaction energy: 38.2 ± 0.7 kcal/mol

reactant: C[S:3]([C:1](=O)[C:2](=O)CCO)=[O:4]
product: C[S:3][O:4][C:2](=O)CCO.[O+]#[C-:1]
bonds: broken C1–C2, C1–S3; formed C2–O4
reaction energy: -21.2 ± 0.7 kcal/mol

reactant: CS(=O)C(=O)C(=[O:1])[CH2:2][CH2:3][OH:4]
product: CS(=O)C(=O)C([OH:1])=[CH2:2].[CH2:3]=[O:4]
bonds: broken C2–C3, O4–H5; formed O1–H5
reaction energy: 21.1 ± 0.7 kcal/mol

reactant: O=[C:1](C(CCO)=[O:2])[S:3](=O)[CH3:4]
product: O=[C:1]=C(CCO)[OH:2].O=[S:3]=[CH2:4]
bonds: broken C1–S3, C4–H5; formed O2–H5
reaction energy: 32.6 ± 0.7 kcal/mol

reactant: CC([NH:1]C(=O)C(=O)C(F)(F)F)=[O:2]
product: C/C(=[N:1]\C(=O)C(=O)C(F)(F)F)[OH:2]
bonds: broken N1–H3; formed O2–H3
reaction energy: 14.6 ± 0.8 kcal/mol

reactant: CC(=O)[NH:2]C(C(=O)C(F)(F)F)=[O:1]
product: CC(=O)/[N:2]=C(\C(=O)C(F)(F)F)[OH:1]
bonds: broken N2–H3; formed O1–H3
reaction energy: 16.8 ± 0.8 kcal/mol

reactant: O=C(NC([CH3:3])=[O:4])[C:1](C(F)(F)F)=[O:2]
product: O=C1NC(=[CH2:3])[O:4][C:1]1(C(F)(F)F)[OH:2]
bonds: broken C3–H5; formed C1–O4, O2–H5
reaction energy: 9.4 ± 0.8 kcal/mol

reactant: CC(=O)[NH:4]C(=[O:1])[C:2](C(F)(F)F)=[O:3]
product: CC(=O)/[N:4]=C1\[O:1][C:2]1(C(F)(F)F)[OH:3]
bonds: broken N4–H5; formed O1–C2, O3–H5
reaction energy: 43.6 ± 0.8 kcal/mol

reactant: O=C(C(=O)[NH:1][C:2](=O)[CH3:3])C(F)(F)F
product: O=C(C(=O)[N:1]=[C:2]=O)C(F)(F)F.[CH4:3]
bonds: broken N1–H4, C2–C3; formed C3–H4
reaction energy: 22.7 ± 0.8 kcal/mol

reactant: CP(C)C(=[O:1])[C:2](=O)[CH2:3][NH2:4]
product: CP(C)C([OH:1])=[C:2]=O.[CH2:3]=[NH:4]
bonds: broken C2–C3, N4–H5; formed O1–H5
reaction energy: 43.1 ± 0.6 kcal/mol

reactant: C[P:2](C)[C:1](=O)C(=O)C[NH2:3]
product: C[PH:2]C.O=C1C[NH:3][C:1]1=O
bonds: broken C1–P2, N3–H4; formed C1–N3, P2–H4
reaction energy: 19.1 ± 0.6 kcal/mol

reactant: C[P:2]([C:1](=O)C(=O)CN)[CH3:3]
product: C[P:2]=[CH2:3].NCC(=O)[CH:1]=O
bonds: broken C1–P2, C3–H4; formed C1–H4
reaction energy: 34.7 ± 0.6 kcal/mol

reactant: CP(C)C(=O)C(=[O:1])[CH2:2]N
product: CP(C)C(=O)/C([OH:1])=[CH:2]\N
bonds: broken C2–H3; formed O1–H3
reaction energy: -1.2 ± 0.6 kcal/mol

reactant: COC(=O)C(=O)[C:1](=O)[O:2][C:3](F)(F)[F:4]
product: COC(=O)C(=O)[C:1](=O)[F:4].F[C:3](F)=[O:2]
bonds: broken C1–O2, C3–F4; formed C1–F4
reaction energy: 8.5 ± 0.9 kcal/mol

reactant: C[O:3][C:2](=O)[C:1](=O)C(=O)OC(F)(F)F
product: C[O:3][C:1](=O)C(=O)OC(F)(F)F.[O+]#[C-:2]
bonds: broken C1–C2, C2–O3; formed C1–O3
reaction energy: -3.2 ± 0.9 kcal/mol

reactant: O=C(OC(F)(F)F)C(=[O:1])[C:2](=O)[O:3][CH3:4]
product: O=C(OC(F)(F)F)C([OH:1])=[C:2]=O.[O:3]=[CH2:4]
bonds: broken C2–O3, C4–H5; formed O1–H5
reaction energy: 35.2 ± 0.9 kcal/mol

reactant: O=C(O[CH3:3])C(=O)[C:2](OC(F)(F)F)=[O:1]
product: O=C1O[CH2:3][C:2](OC(F)(F)F)([OH:1])C1=O
bonds: broken C3–H4; formed O1–H4, C2–C3
reaction energy: 0.1 ± 0.9 kcal/mol

reactant: CC([NH:1]C(=O)C(=O)CF)=[O:2]
product: C/C(=[N:1]\C(=O)C(=O)CF)[OH:2]
bonds: broken N1–H3; formed O2–H3
reaction energy: 13.5 ± 0.7 kcal/mol

reactant: CC(=O)[NH:2]C(C(=O)CF)=[O:1]
product: CC(=O)/[N:2]=C(\C(=O)CF)[OH:1]
bonds: broken N2–H3; formed O1–H3
reaction energy: 15.5 ± 0.7 kcal/mol

reactant: O=C(CF)C(=[O:1])[NH:2][C:3](=O)[CH3:4]
product: O=C(CF)C([OH:1])=[NH:2].O=[C:3]=[CH2:4]
bonds: broken N2–C3, C4–H5; formed O1–H5
reaction energy: 43.5 ± 0.7 kcal/mol

reactant: CC(=O)NC(=O)C(=[O:1])[CH2:2]F
product: CC(=O)NC(=O)/C([OH:1])=[CH:2]\F
bonds: broken C2–H3; formed O1–H3
reaction energy: 7.5 ± 0.7 kcal/mol

reactant: O=C(C(C#[CH:3])=[O:1])c1occ[cH:2]1
product: O=C1C([OH:1])=C=[CH:3][c:2]2ccoc21
bonds: broken C2–H4; formed O1–H4, C2–C3
reaction energy: 8.9 ± 0.5 kcal/mol

reactant: C#CC(=O)C(=O)c1c[cH:1][cH:2][o:3]1
product: C#CC(=O)C(=O)C(C=[C:1]=[CH2:2])=[O:3]
bonds: broken C1–H4, C2–O3; formed C2–H4
reaction energy: 34.4 ± 0.5 kcal/mol

reactant: N#CC[C:2](=O)[C:1](=O)[Cl:3]
product: N#CC[C:2](=O)[Cl:3].[O+]#[C-:1]
bonds: broken C1–C2, C1–Cl3; formed C2–Cl3
reaction energy: -2.1 ± 0.6 kcal/mol

reactant: N#C[CH2:2]C(C(=O)Cl)=[O:1]
product: N#C/[CH:2]=C(\C(=O)Cl)[OH:1]
bonds: broken C2–H3; formed O1–H3
reaction energy: 1.3 ± 0.6 kcal/mol

reactant: N#C[CH2:2]C(C(=O)Cl)=[O:1]
product: N#C/[CH:2]=C(/C(=O)Cl)[OH:1]
bonds: broken C2–H3; formed O1–H3
reaction energy: 0.5 ± 0.6 kcal/mol

reactant: O=C(C[C:3]#[N:4])[C:1](=O)[Cl:2]
product: O=C1C[C:3]([Cl:2])=[N:4][C:1]1=O
bonds: broken C1–Cl2; formed C1–N4, Cl2–C3
reaction energy: 0.2 ± 0.6 kcal/mol

reactant: O=C(Cl)C(=O)[CH2:1]C#[N:2]
product: O=C(Cl)C(=O)[CH:1]=C=[NH:2]
bonds: broken C1–H3; formed N2–H3
reaction energy: 15.6 ± 0.6 kcal/mol

reactant: C#C[CH2:4]C([CH:2]=[O:1])=[O:3]
product: C#C/[CH:4]=C1\[CH:2]([OH:1])[O:3]1
bonds: broken C4–H5; formed O1–H5, C2–O3
reaction energy: 28.8 ± 0.3 kcal/mol

reactant: O=CC(=[O:1])[CH2:2][C:3]#[CH:4]
product: O=Cc1[o:1][cH:4][cH:3][cH:2]1
bonds: broken C2–H5; formed O1–C4, C3–H5
reaction energy: -37.1 ± 0.3 kcal/mol

reactant: O=C[C:1](=O)[CH2:2]C#[CH:3]
product: O=C[C:1](=O)[CH:3]=C=[CH2:2]
bonds: broken C1–C2; formed C1–C3
reaction energy: -4.1 ± 0.3 kcal/mol

reactant: O=C[C:2](=[O:1])[CH2:3]C#[CH:4]
product: O=C[CH:2]1[O:1][CH:4]=C=[CH:3]1
bonds: broken C3–H5; formed O1–C4, C2–H5
reaction energy: 38.9 ± 0.3 kcal/mol

reactant: C#C[CH2:2]C(C=O)=[O:1]
product: C#C/[CH:2]=C(/C=O)[OH:1]
bonds: broken C2–H3; formed O1–H3
reaction energy: -4.4 ± 0.3 kcal/mol

reactant: COc1ccc(C(=O)C(=O)c2c[cH:3]c(F)c[cH:2]2)[cH:1]c1
product: COc1ccc2[c:1](c1)[CH:3]1C=C(C(=O)C2=O)[CH2:2]C=C1F
bonds: broken C1–H4; formed C1–C3, C2–H4
reaction energy: 53.2 ± 1.3 kcal/mol